Easiest reactions found, calculated (gas phase, electronic energies; products apart, ions in contact; machine-learned potential)

reaction, barrier, reaction energy (kcal/mol)
NCN1OC1Cl>>Cl.O=CN1CN1,20.4 ± 0.5,-6.6 ± 0.4
NCN1OC1Cl>>N/C=[NH+]/C=O.[Cl-],35.7 ± 0.4,-70.7 ± 0.4
NCN1OC1Cl>>NCN(Cl)C=O,39.5 ± 2.0,-36.1 ± 0.4
NCN1OC1Cl>>N/C=N/C(O)Cl,41.5 ± 2.1,-58.0 ± 0.4
NCN1OC1Cl>>NCNC(=O)Cl,42.0 ± 2.1,-72.5 ± 0.4
CNC(N)Cl>>CNC=[NH2+].[Cl-],8.0 ± 0.3,-10.0 ± 0.3
CNC(N)Cl>>C/N=C/N.Cl,51.2 ± 0.4,9.4 ± 0.3
CNC(N)Cl>>CNC=N.Cl,51.5 ± 0.3,9.1 ± 0.3
NC1=C(Br)C(=C=S)C(F)OC1>>C=C(N)C(Br)=C=C=S.O=CF,48.6 ± 0.8,27.0 ± 0.8
NC1=C(Br)C(=C=S)C(F)OC1>>N[C@@]12CO[C@@H](F)C(=C1Br)C2=S,60.0 ± 0.8,51.4 ± 0.8
NC1=C(Br)C(=C=S)C(F)OC1>>NC1=COC(F)C(C=S)=C1Br,67.0 ± 0.8,-3.4 ± 0.8
NC1=C(Br)C(=C=S)C(F)OC1>>N=C1COC(F)C(C=S)=C1Br,93.3 ± 0.8,-0.7 ± 0.8